Easiest reactions found, calculated (electronic energies, gas phase; products apart; closed-shell steps only; ±0.6 kcal/mol)

# C=CCC[SiH2]c1ccc(C(F)(F)F)cc1

| product | reaction energy (kcal/mol) | barrier (kcal/mol) |
|---|---|---|
| FC(F)(F)C1=C[C@H]2C[C@@H]3CC[SiH2]C2=C[C@H]13 | +23 | 50 |
| C#C.CC[SiH2]c1ccc(C(F)(F)F)cc1 | +38 | 119 |

# N#Cc1ccc(C[SiH3])cc1

| product | reaction energy (kcal/mol) | barrier (kcal/mol) |
|---|---|---|
| N#C[C@@H]1C=C[C@@]2(C=C1)C[SiH2]2 | +47 | 67 |
| N#CC1=CCC(C[SiH3])=C=C1 | +76 | 113 |

# C[SiH2][Si](C)(C)C

| product | reaction energy (kcal/mol) | barrier (kcal/mol) |
|---|---|---|
| C.C[SiH]=[Si](C)C | +48 | 88 |
| C[SiH](C)[SiH](C)C | +1 | 92 |
| C=[SiH][Si](C)(C)C.[H][H] | +53 | 92 |
| C.C=[Si](C)[SiH2]C | +47 | 94 |